Calculated reaction path (electronic energies, gas phase; ±3 kJ/mol)

C=C=C1[C@@H](Br)[C@]1([SiH3])CC → CC#CC(Br)/C([SiH3])=C\C

20
reactant, positions in Å
C 1.152 0.769 3.095
C 0.953 0.554 1.819
C 0.764 0.324 0.564
C 1.148 0.606 -0.814
Br 2.866 0.072 -1.491
C 0.062 -0.418 -0.516
Si 0.476 -2.246 -0.632
C -1.389 -0.082 -0.856
C -1.754 1.395 -0.809
H 1.850 0.163 3.655
H 0.629 1.559 3.616
H 0.865 1.554 -1.246
H -0.637 -2.969 0.019
H 0.545 -2.658 -2.048
H 1.738 -2.553 0.059
H -2.022 -0.630 -0.154
H -1.611 -0.481 -1.849
H -2.823 1.517 -0.971
H -1.243 1.963 -1.586
H -1.505 1.835 0.156

20
transition state, 168 kJ/mol above the reactant
C -0.333 0.277 2.332
C 0.849 0.559 1.691
C 1.565 0.680 0.686
C 1.423 0.701 -0.772
Br 3.007 0.204 -1.803
C 0.343 -0.318 -0.772
Si 0.808 -2.134 -0.805
C -0.984 0.019 -0.384
C -1.508 1.430 -0.581
H -0.414 -0.615 2.943
H -0.966 1.104 2.630
H 1.147 1.687 -1.133
H -0.334 -2.863 -0.211
H 0.995 -2.593 -2.194
H 2.028 -2.397 -0.023
H -0.923 -0.079 0.900
H -1.706 -0.762 -0.613
H -2.501 1.530 -0.146
H -1.572 1.685 -1.639
H -0.860 2.160 -0.093

20
product, -73 kJ/mol relative to the reactant
C 0.874 0.335 3.650
C 0.873 0.442 2.196
C 0.880 0.532 0.993
C 0.837 0.631 -0.453
Br 2.663 0.339 -1.172
C -0.102 -0.362 -1.082
Si 0.274 -2.193 -0.973
C -1.226 0.032 -1.704
C -1.744 1.422 -1.913
H 1.716 -0.267 3.989
H 0.951 1.319 4.108
H 0.626 1.650 -0.756
H -1.000 -2.905 -1.197
H 1.239 -2.616 -2.004
H 0.814 -2.538 0.355
H -0.044 -0.135 4.000
H -1.868 -0.748 -2.103
H -2.712 1.531 -1.422
H -1.903 1.607 -2.975
H -1.087 2.195 -1.527

Changing bonds at start, saddle and product (Å; atoms numbered as listed): C3–C6 1.49, 2.15, 2.46; C8–H16 1.09, 1.29, 5.83; C1–H16 4.75, 1.59, 1.09


CC1=C(CCl)NCNC1 → C=C1CNCNC1=C.Cl (loss of hydrogen chloride)

20
reactant, positions in Å
C 0.831 -1.971 0.568
C 0.389 -0.647 0.026
C -0.523 0.171 0.585
C -1.241 -0.113 1.857
Cl -2.973 -0.507 1.569
N -0.909 1.367 -0.039
C 0.054 1.885 -1.000
N 0.408 0.873 -1.965
C 1.015 -0.275 -1.296
H 1.922 -2.028 0.571
H 0.473 -2.785 -0.067
H 0.492 -2.169 1.582
H -0.821 -0.952 2.393
H -1.246 0.760 2.507
H -1.257 2.060 0.607
H -0.387 2.741 -1.506
H 0.981 2.202 -0.508
H -0.440 0.572 -2.429
H 0.955 -1.129 -1.974
H 2.083 -0.080 -1.152

20
transition state, 185 kJ/mol above the reactant
C 0.651 -1.848 0.605
C 0.490 -0.517 0.123
C -0.420 0.382 0.736
C -1.183 -0.075 1.778
Cl -2.272 -2.486 0.699
N -0.705 1.597 0.104
C 0.262 2.038 -0.892
N 0.491 1.001 -1.867
C 1.057 -0.173 -1.226
H 1.348 -2.454 0.036
H -0.473 -2.263 0.473
H 0.768 -1.971 1.676
H -0.919 -0.951 2.339
H -2.058 0.474 2.099
H -1.014 2.318 0.735
H -0.132 2.927 -1.377
H 1.232 2.283 -0.444
H -0.396 0.757 -2.291
H 0.947 -1.038 -1.882
H 2.136 -0.027 -1.094

20
product, 55 kJ/mol relative to the reactant
C 0.494 -1.963 0.656
C 0.490 -0.679 0.277
C -0.139 0.390 1.088
C -0.086 0.411 2.429
Cl -2.167 -2.084 -1.790
N -0.833 1.342 0.327
C -0.177 1.792 -0.908
N 0.209 0.694 -1.753
C 1.089 -0.217 -1.029
H 0.978 -2.715 0.047
H -1.382 -1.914 -0.786
H 0.032 -2.281 1.580
H 0.421 -0.372 2.970
H -0.554 1.205 2.994
H -1.147 2.117 0.895
H -0.875 2.433 -1.441
H 0.728 2.369 -0.686
H -0.620 0.197 -2.055
H 1.330 -1.070 -1.662
H 2.019 0.321 -0.825

Bond lengths, start to saddle to product (Å; atoms in order): C1–H11 1.09, 1.21, 2.37; C4–Cl5 1.80, 2.86, 5.33; Cl5–H11 4.44, 1.83, 1.29